Calculated reactions, lowest barriers found (gas phase, electronic energies; products apart; closed-shell steps only)

Reactions of O=COCC(F)(F)F
  OCC(F)(F)F.[C-]#[O+]   barrier 66.9 ± 0.6 kcal/mol; reaction energy 9.5 ± 0.6 kcal/mol  (loss of carbon monoxide)
  F.O=COC=C(F)F   barrier 79.0 ± 0.6 kcal/mol; reaction energy 34.4 ± 0.6 kcal/mol  (loss of hydrogen fluoride)
  O=COC(F)(F)CF   barrier 88.4 ± 0.6 kcal/mol; reaction energy 9.1 ± 0.6 kcal/mol
  FC1OCC(F)(F)O1   barrier 91.1 ± 0.6 kcal/mol; reaction energy 4.5 ± 0.6 kcal/mol
  CC(F)(F)F.O=C=O   barrier 92.0 ± 0.6 kcal/mol; reaction energy -26.4 ± 0.6 kcal/mol  (loss of carbon dioxide)
  C=O.O=CC(F)(F)F   barrier 100.8 ± 0.6 kcal/mol; reaction energy 38.6 ± 0.6 kcal/mol  (loss of formaldehyde)

Reactions of C/C(=C/S)N1C=C1
  C/C(=C/[S-])[N+]1=CC1   barrier 24.8 ± 0.6 kcal/mol; reaction energy -11.9 ± 0.5 kcal/mol  ([1,5] hydrogen shift)
  C=C=N/C(C)=C\S   barrier 25.2 ± 2.1 kcal/mol; reaction energy -54.0 ± 0.5 kcal/mol
  C=C/N=C(\C)C=S   barrier 26.3 ± 0.5 kcal/mol; reaction energy -60.9 ± 0.5 kcal/mol

Reactions of BC1(C#CC#CS)CN1
  [BH2-]=C1C[NH+]=C(S)C2=C=C12   barrier 78.4 ± 2.1 kcal/mol; reaction energy 19.2 ± 0.7 kcal/mol
  B[C@]12N[C@@H]1C2=C=C=CS   barrier 89.6 ± 0.7 kcal/mol; reaction energy 25.5 ± 0.6 kcal/mol

Reactions of CC(=S)N(SN)C(=N)Cl
  CC(=S)/N=C(/N)Cl.N=S   barrier 28.8 ± 0.6 kcal/mol; reaction energy 32.1 ± 0.6 kcal/mol
  CC(=S)N(C#N)SN.Cl   barrier 28.8 ± 0.6 kcal/mol; reaction energy 9.0 ± 0.6 kcal/mol  (loss of hydrogen chloride)
  C/C(=N\C(=N)Cl)SSN   barrier 30.6 ± 0.7 kcal/mol; reaction energy -8.6 ± 0.6 kcal/mol  ([1,3] shift of a group)
  C/C(S)=N\C(=N)Cl.N=S   barrier 33.1 ± 0.6 kcal/mol; reaction energy 39.9 ± 2.1 kcal/mol
  C/C(S)=N/SN.N#CCl   barrier 52.5 ± 0.7 kcal/mol; reaction energy 20.5 ± 0.6 kcal/mol
  C=C(S)N(SN)C(=N)Cl   barrier 57.7 ± 0.7 kcal/mol; reaction energy 10.2 ± 0.6 kcal/mol  ([1,3] hydrogen shift)